Calculated reaction energies (gas phase, electronic energies; relative to separate molecules; machine-learned potential, ±0.8 kcal/mol)

{
 "reactant": "C=COC.CC(=O)OC(C)Br",
 "reactions_kcal_mol": [
  {
   "product": "C=C(O[C@H](C)OC)O[C@@H](C)Br",
   "reaction_energy": 6.2,
   "type": "addition"
  },
  {
   "product": "C=C(OCCOC)OC(C)Br",
   "reaction_energy": 15.2,
   "type": "addition"
  },
  {
   "product": "CO[C@H](C)CC(=O)O[C@H](C)Br",
   "reaction_energy": -21.4,
   "type": "addition"
  },
  {
   "product": "CO[C@](C)(CC=O)O[C@H](C)Br",
   "reaction_energy": -6.4
  },
  {
   "product": "COCCC(C)(Br)OC(C)=O",
   "reaction_energy": -18.4,
   "type": "addition"
  }
 ]
}

{
 "reactant": "C=CC(C)Br.C=COC",
 "reactions_kcal_mol": [
  {
   "product": "COC(C)C/C=C(\\C)Br",
   "reaction_energy": -22.9,
   "type": "addition"
  },
  {
   "product": "CO[C@@H]1C[C@@H]([C@H](C)Br)C1",
   "reaction_energy": -20.6,
   "type": "[2+2] cycloaddition"
  }
 ]
}

{
 "reactant": "BC.CC(Br)c1ccc(F)cc1",
 "reactions_kcal_mol": [
  {
   "product": "CB[C@H]1C=C([C@@H](C)Br)C=C[C@@H]1F",
   "reaction_energy": -3.1,
   "type": "addition"
  },
  {
   "product": "CB[C@@]1(F)C=C[C@H]([C@H](C)Br)C=C1",
   "reaction_energy": 3.5,
   "type": "addition"
  }
 ]
}

{
 "reactant": "BC.Fc1ccc(CCBr)cc1",
 "reactions_kcal_mol": [
  {
   "product": "CBC1(CCBr)C=CC(F)=CC1",
   "reaction_energy": -0.2,
   "type": "addition"
  },
  {
   "product": "CBC1C=C(CCBr)CC=C1F",
   "reaction_energy": -1.8,
   "type": "addition"
  },
  {
   "product": "CBC1C=C(F)CC=C1CCBr",
   "reaction_energy": -1.8,
   "type": "addition"
  },
  {
   "product": "BCC1C=C(F)CC=C1CCBr",
   "reaction_energy": 10.3,
   "type": "addition"
  }
 ]
}